Calculated reactions, lowest barriers found (electronic energies, gas phase; products apart; from a machine-learned potential, ±2 kJ/mol)

Reactions of C=COC(N)(Br)C=O
- CC=O.N=C(Br)C=O: Ea = 152 kJ/mol, energy change 19 kJ/mol  (loss of acetaldehyde)
- N/C(Br)=C\OCC=O: Ea = 156 kJ/mol, energy change 32 kJ/mol  ([3,3] sigmatropic shift)
- N/C(Br)=C/OCC=O: Ea = 171 kJ/mol, energy change 42 kJ/mol  ([3,3] sigmatropic shift)
- Br.C=COC(=N)C=O: Ea = 197 kJ/mol, energy change 41 kJ/mol  (loss of hydrogen bromide)
- C=C=O.N/C(Br)=C\O: Ea = 239 kJ/mol, energy change 57 kJ/mol  (loss of ketene)